Computed activation energies (gas phase, no zero-point energy; machine-learned potential, ±0.5 kcal/mol)

product, barrier (kcal/mol)

CC(O)([OH2+])CCl
CC(=[OH+])CCl.O	2  (dissociation)
CC(=[OH+])CO.Cl	37  (loss of hydrogen chloride)
CC(O)=[OH+].CCl	68  (loss of chloromethane)